Computed activation energies (gas phase, electronic energies; relative to separate molecules)

Start: C/N=C/CCO
- C=CNC.C=O: barrier 36.2 ± 0.4 kcal/mol  (loss of formaldehyde)
- CN/C=C\CO: barrier 61.2 ± 0.4 kcal/mol
- C=C/C=N/C.O: barrier 69.4 ± 0.4 kcal/mol  (loss of water)
- CN/C=C/CO: barrier 71.7 ± 0.4 kcal/mol  ([1,3] hydrogen shift)
- C/C=N/C.C=O: barrier 95.3 ± 0.4 kcal/mol  (loss of formaldehyde)
- C/N=C/C(C)O: barrier 103.5 ± 0.4 kcal/mol

Start: C[BH-](C)C(C#[O+])CF
- CB(C)C(C=O)CF: barrier 7.3 ± 0.6 kcal/mol  ([1,3] hydrogen shift)
- CBC(CF)C(C)=O: barrier 20.1 ± 0.6 kcal/mol  ([1,3] shift of a group)
- CB(C)CC(=O)CF: barrier 47.1 ± 0.6 kcal/mol
- C=C(C#[O+])[BH-](C)C.F: barrier 59.7 ± 0.6 kcal/mol  (loss of hydrogen fluoride)

Start: C/N=C/F.C=P
- C=NC(F)PC: barrier 21.4 ± 0.4 kcal/mol  (addition)
- C=NC(F)CP: barrier 23.3 ± 0.4 kcal/mol  (addition)
- C=PC(F)NC: barrier 39.1 ± 0.4 kcal/mol  (addition)

Start: C/N=C\F.C=COC
- C=N[C@H](F)[C@@H](C)OC: barrier 40.1 ± 0.6 kcal/mol  (addition)
- C/N=C\CC(F)OC: barrier 44.7 ± 0.6 kcal/mol
- CO[C@H]1CN(C)[C@H]1F: barrier 73.1 ± 0.6 kcal/mol  ([2+2] cycloaddition)
- CN(C)C(F)CC=O: barrier 78.5 ± 0.6 kcal/mol

Start: CSC1CON1C(O)=C=S
- CSC(C=O)/N=C(/O)C=S: barrier 11.8 ± 2.1 kcal/mol
- C=CSC.OC1=NOC1=S: barrier 35.2 ± 2.2 kcal/mol

Start: CC#CC/N=C\CF
- C/C=C1\CN1/C=C/F: barrier 53.4 ± 0.6 kcal/mol
- C=C=C1CN1CCF: barrier 63.9 ± 0.6 kcal/mol
- C=C=NCC#CC.F: barrier 73.5 ± 0.6 kcal/mol  (loss of hydrogen fluoride)

Start: C/N=C\O.C=CC(=C)C
- CC1=CCN(C)C(O)C1: barrier 33.6 ± 0.6 kcal/mol  ([4+2] cycloaddition)
- CC1=CCC(O)N(C)C1: barrier 35.2 ± 0.6 kcal/mol  ([4+2] cycloaddition)

Start: C/N=C\O.C=CO
- CNC(O)CC=O: barrier 17.6 ± 0.5 kcal/mol  (addition)
- CC=O.CNC=O: barrier 26.5 ± 0.5 kcal/mol
- C=COC(O)NC: barrier 27.6 ± 0.5 kcal/mol  (addition)
- CC(O)N(C)C=O: barrier 28.3 ± 0.5 kcal/mol  (addition)
- C=N[C@H](O)[C@H](C)O: barrier 39.0 ± 0.5 kcal/mol  (addition)
- C=NC(O)CCO: barrier 40.5 ± 0.5 kcal/mol  (addition)
- C/N=C\OC(C)O: barrier 41.5 ± 0.5 kcal/mol  (addition)
- CN(C=O)CCO: barrier 44.1 ± 0.5 kcal/mol  (addition)
- C/N=C\OCCO: barrier 61.1 ± 0.5 kcal/mol  (addition)

Start: CC1(N=S)N=N1
- CC#[N+][S-].N#N: barrier 5.1 ± 2.0 kcal/mol  (retro-[2+1] cycloaddition)
- CC12N3SN1N32: barrier 53.7 ± 2.1 kcal/mol
- S=NC12CN1N2: barrier 74.5 ± 2.0 kcal/mol

Start: C=COC.C=NCC(C)=O
- COC(C)C/N=C/C(C)=O: barrier 31.2 ± 0.7 kcal/mol  (addition)

Start: C=NCc1ccc(Cl)cc1.c1ccoc1
- C=NC[C@@]12C=C[C@@](Cl)(C=C1)[C@H]1C=CO[C@H]12: barrier 38.0 ± 1.1 kcal/mol  ([4+2] cycloaddition)

Start: C[Si]1=[NH+][CH-]C1O.FC(S)C(=S)Cl
- C[Si]1=[NH+][CH-][C@H]1OC(=S)[C@H](F)S.Cl: barrier 28.1 ± 0.8 kcal/mol